Ring closure (ring of 6): 12 computed examples (gas phase, electronic energies; closed-shell steps only; from a machine-learned potential)

reaction energy, barrier in kcal/mol
CC(=C=O)C1(CC(C)N)CC1 → CC1=C([O-])[NH2+]C(C)CC12CC2: +3 ± 1, 7 ± 1
CC#C/C(=N\C=N)O/C=N/C → CC1=C=C([N-]C=N)OC=[N+]1C: +16 ± 1, 25 ± 1
CC(=O)/C=C\c1cccs1 → CC1=CC=C2SC=CC2O1: +15 ± 1, 30 ± 1
CC(=O)/C=C\c1ccc(Cl)cc1 → CC1=CC=C2C=CC(Cl)=CC2O1: +20 ± 1, 30 ± 1
CC(=O)/C=C\c1ccc(C#N)cc1 → CC1=CC=C2C=CC(C#N)=CC2O1: +20 ± 1, 31 ± 1
CC(=O)/C=C\c1ccccc1 → CC1=CC=C2C=CC=CC2O1: +20 ± 1, 31 ± 1
C=C/C=C(/CF)C(=C)C(=C)C → C=C(C)C1=C(CF)C=CCC1: -18 ± 1, 31 ± 1
CC(=O)/C=C\c1ccco1 → CC1=CC=C2OC=CC2O1: +17 ± 1, 34 ± 1
C=CC(=O)C[N+](=O)[O-] → O=[N+]1CC([O-])=CCO1: +41 ± 2, 45 ± 2
CC#CC#CC(F)=S → CC1=C=C=C=C(F)S1: +36 ± 1, 48 ± 1
C#C/C=C/C(=O)CCC → CCCC1=CC=C=CO1: +22 ± 1, 83 ± 1
C=C(C)C#CC=N → CC1=C=C=CNC1: +43 ± 1, 99 ± 2